Calculated relative energies of isomers, eV (electronic energies, gas phase; best shapes found; machine-learned potential, ±0.02 eV)

| isomer | energy |
|---|---|
| CC(=O)O[C@@H]1C[SiH2]CC[C@@H]1C | 0.00 |
| C=C[SiH2]CC(CC)OC(C)=O | 0.73 |
| CC[C@@]1(OC(C)=O)C[SiH2][C@@H]1C | 0.74 |
| C=C[Si@@H](O)C[C@H](CC)O[C]C | 1.91 |

---

| isomer | energy |
|---|---|
| SC1C=CNS1 | 0.00 |
| CC1NSC1=S | 0.16 |
| S=CC/C=[NH+]\[S-] | 0.66 |
| S[C@@]12C[C@@H]1NS2 | 1.31 |
| S=C1CC1NS | 1.51 |

---

| isomer | energy |
|---|---|
| C=CC(C)OBC | 0.00 |
| C=CCCOBC | 0.08 |
| BOC(C=C)CC | 0.51 |
| C=CC1C[O+]1[BH2-]C | 2.82 |
| C=C=CC[OH+][BH2-]C | 2.89 |

---

| isomer | energy |
|---|---|
| COC(=O)/C=C\C1CC=CO1 | 0.00 |
| C=CC1CC=C(C(=O)OC)O1 | 0.07 |
| CO[C@]1(O)C(=O)[C@@H]2CC=C[C@@H]21 | 0.41 |
| C=C[C@@]12OC=C[C@@H]1[C@]2(O)OC | 1.60 |
| CO[C@@]1(O)C=C[C@@H]2CC=C1O2 | 1.78 |
| C=C[C-]1[O+]=CC=CC1(O)OC | 1.97 |

---

| isomer | energy |
|---|---|
| O=[N+]([O-])/C=C\S | 0.00 |
| O=NO/C=C\S | 0.04 |
| O=[N+](O)/C=C\[S-] | 0.20 |
| [O-]N1C=C[SH+]O1 | 2.61 |

---

| isomer | energy |
|---|---|
| N#CC(=O)C1(Cl)CN1 | 0.00 |
| N=C=NCC(Cl)=C=O | 0.07 |
| C=[N+]1C(=N)C([O-])=C1Cl | 0.56 |
| N=C1C(=O)C2(Cl)CN12 | 0.71 |
| N=CC(=O)C1(Cl)C=N1 | 0.82 |

---

| isomer | energy |
|---|---|
| C=C/N=C(\CS)OC | 0.00 |
| [C-]#[N+]C(C)(CS)OC | 0.35 |
| COC1(CS)CC=N1 | 0.64 |

---

| isomer | energy |
|---|---|
| O=NO/C=C\CCl | 0.00 |
| O=[N+]([O-])/C=C\CCl | 0.10 |
| [O-]/[N+](O)=C/C=C/Cl | 0.36 |
| [O-][N+]1=CC(CCl)O1 | 0.83 |
| [O-][N+](O)=C=CCCl | 1.85 |

---

| isomer | energy |
|---|---|
| CC1=NCC[C@@H]1[C@H]1C[C@@H]1C | 0.00 |
| C=NC(C)/C(C)=C/C(=C)C | 0.73 |
| C=NC(C)C(=C)C=C(C)C | 0.75 |
| C[C@@H]1NCC/C1=C1\C[C@@H]1C | 0.95 |
| C[C@@H]1NCC/C1=C1/C[C@@H]1C | 0.95 |
| C=N[C@@H](C)C(=C)[C@H]1C[C@@H]1C | 1.08 |

---

| isomer | energy |
|---|---|
| O=NO/C=C/Br | 0.00 |
| O=[N+]([O-])/C=C/Br | 0.01 |
| [O-][N+](O)=C=CBr | 1.63 |